Isomers, calculated energies in kcal/mol (gas phase, no zero-point energy; best shapes found)

C/C=C\N=C(/C)CCC < C=C(CCC)/N=C/CC < C=C(CCC)N/C=C/C < CCC/C(C)=N/C1CC1
0, 2 ± 1, 4 ± 1, 10 ± 1

C[C@@H](O)[C@@](S)(CBN)N(C)C < C[C@@H](O)[C@@](S)([C@H]1[BH2-][NH2+]1)N(C)C < [BH3-]/[NH+]=C/[C@](S)([C@@H](C)O)N(C)C
0, 40 ± 1, 46 ± 1

C[C@@H](F)[C@](Br)(C=O)CO < C[C@](F)(C=O)[C@H](Br)CO < C[C@@](F)(Br)[C@@H](C=O)CO < CC(F)(Br)/C(=C/O)CO < C[C@@](F)(Br)[C@@H]1CO[C@H]1O
0, 1 ± 1, 2 ± 1, 5 ± 1, 10 ± 1

C[Si](C)(C)C(O)Cc1ccco1 < C[Si](C)(C)[C@@H]1C[C@@]2(CC=CO2)O1 < C#CCC(=O)CC(O)[Si](C)(C)C
0, 19 ± 1, 32 ± 1

CC(=C=CCC=O)CO < C#C[C@@]1(C)CO[C@@H](C)O1 < C#CC(C)(CO)OC=C
0, 3 ± 1, 19 ± 1

C=C1C(=S)NNCC1C < C=C1C(S)=NNCC1C < CC1=C([S-])[NH+]=NCC1C < C[C@@H]1CNN2C(=S)[C@@]12C < C=C1C(=S)N[NH2+]C[C-]1C
0, 1 ± 1, 21 ± 2, 28 ± 1, 68 ± 1